[R]C=CCCl with acetate: calculated barriers for 5 substituents R (gas phase, electronic energies; relative to the pair in contact; products in contact; lowest routes found; ±0.7 kcal/mol)

R = fluoromethyl: CC(=O)[O-].FC/C=C/CCl → C=CC(CF)OC(C)=O.[Cl-]

| R | barrier (kcal/mol) | reaction energy (kcal/mol) |
|---|---|---|
| hydroxymethyl | 17.2 | -20.2 |
| cyclopropyl | 18.3 | -11.9 |
| fluoromethyl | 18.9 | -12.3 |
| chloro | 22.5 | -8.6 |
| isopropenyl | 24.0 | -6.3 |